Computed reactions and barriers (gas phase, electronic energies; products apart; machine-learned potential)

reactant: CCOC(=N)N=[C:1]=C[O:2][NH2:3]
product: CCOC(=N)/N=[C:1](/C=[O:2])[NH2:3]
bonds: broken O2-N3; formed C1-N3
barrier: 25.3 ± 2.1 kcal/mol
reaction energy: -80.8 ± 0.7 kcal/mol

reactant: CCO[C:1](=[NH:2])[N:3]=C=[CH:4]ON
product: CCO[C:1]#[N:2].NO[CH2:4]C#[N:3]
bonds: broken C1-N3, N2-H5; formed C4-H5
barrier: 35.1 ± 0.7 kcal/mol
reaction energy: -6.3 ± 0.7 kcal/mol

reactant: NOC=C=NC([O:3][CH2:2][CH3:1])=[NH:4]
product: NOC=C=NC(=[O:3])[NH2:4].[CH2:1]=[CH2:2]
bonds: broken C1-H5, C2-O3; formed N4-H5
barrier: 48.0 ± 0.7 kcal/mol
reaction energy: 4.6 ± 0.7 kcal/mol

reactant: N=C(N=C=CON)[O:3][CH2:2][CH3:1]
product: N=C(N=C=CON)[OH:3].[CH2:1]=[CH2:2]
bonds: broken C1-H4, C2-O3; formed O3-H4
barrier: 69.6 ± 0.7 kcal/mol
reaction energy: 19.1 ± 0.7 kcal/mol